Isomers by computed energy, eV (electronic energies, gas phase; best shapes found; from a machine-learned potential, ±0.02 eV)

CC1=NCCC1=O < C=CC(=O)C(C)=N < C=CC(=O)C(=C)N < CC1=NC(C)C1=O < CC(=N)C1=CCO1 < C=CC1(O)N=C1C
0.00, 0.82, 0.86, 0.98, 1.79, 1.94

C=C(C)/C=[O+]/CCCO < C=C(C)C/[O+]=C/CCO < C[C+]1COC(CCO)C1
0.00, 0.37, 0.57